Ring opening: 6 computed examples (electronic energies, gas phase; machine-learned potential, ±0.03 eV)

reaction energy, barrier in eV
C[C@H](F)C1=C(Cl)[C@H](O)C1 | C=C(/C(Cl)=C/O)C(C)F | -0.44 | 1.18
CP1#CC2=C(CO1)C2 | C=C1CC1=C=[P+](C)[O-] | -1.74 | 0.32
CC1(N)OC=C1OC=S | C/C(N)=C(/C=O)OC=S | -1.23 | 0.70
C=COC1NC(C)=C1C | C=CO/C=C(\C)C(C)=N | -0.78 | 1.22
N[C@H](O)C[C@H]1C=CO1 | NC(O)C/C=C/C=O | -1.14 | 1.11
NSC1=C(Cl)CC1S | C=C(Cl)/C(=C/S)SN | -0.28 | 1.28